Easiest calculated reactions found for COO, by partner (gas phase, no zero-point energy; relative to the pair in contact; products in contact)

nitronium: COO[N+](=O)O, barrier 73 ± 9 kJ/mol, ΔE -17 ± 9 kJ/mol
borohydride: CO.[BH3-]O, barrier 102 ± 1 kJ/mol, ΔE -360 ± 1 kJ/mol
acetylium: C/C(O)=[O+]/CO, barrier 122 ± 2 kJ/mol, ΔE -353 ± 1 kJ/mol
bromide: CO.[O-]Br, barrier 147 ± 1 kJ/mol, ΔE 22 ± 1 kJ/mol
chloride: CO.[O-]Cl, barrier 165 ± 1 kJ/mol, ΔE 31 ± 1 kJ/mol